Isomers, calculated energies in kcal/mol (gas phase, electronic energies; best shapes found; from a machine-learned potential, ±0.6 kcal/mol)

CP1CC(Cl)(C=C=S)C1=O  0
CP(C)C(=O)C(Cl)=C=C=S  11
CP1(C)=C([O-])C(Cl)=C=C=[S+]1  32
CP(C)C12OC(=S)C1=C2Cl  77

---

CC#CCC(S)=C=O  0
CC1=C(OC#CS)C1  64
CC1=C([O+]=C=C[S-])C1  83

---

N[C@H]1NC[C@@H]1CO  0
NC(N)C1COC1  4
NC([NH3+])[C-]1COC1  71
NC(N)[C-]1C[OH+]C1  88

---

CCC(/C=C/CO)OCBr  0
CCC(/C=C\CO)OCBr  1
CC[C@H](C[C@@H]1CO1)OCBr  11

---

CC[C@]1(C=C=S)CNC[C@H]1C  0
CC[C@]1(C#CS)CNC[C@H]1C  13
C=NC[C@@H](C)[C@H](C#CS)CC  24
C=NCC(C#CS)(CC)CC  25
C=CCNCC(=C=CS)CC  30

---

N[C@H]1C=N[C@@H](N)C1=O  0
N=CC(=O)C(N)C=N  10
N[C@H]1CN2N[C@H]2C1=O  30
N[C@H]1CN2[C@H]3N2[C@@]13O  54
O[C@]12N[C@H]1CN1N[C@H]12  59
NC1CN2NC2=C1O  79